Computed reactions, easiest found (electronic energies, gas phase; products apart; ±0.6 kcal/mol)

Reactions of CNC(O)(CS)OC
  CN.COC(=O)CS   activation energy 37.8 kcal/mol, reaction energy 2.0 kcal/mol
  CNC(=O)CS.CO   activation energy 38.9 kcal/mol, reaction energy -1.7 kcal/mol
  C/N=C(/O)CS.CO   activation energy 52.5 kcal/mol, reaction energy 13.6 kcal/mol
  CNC(=O)OC.[CH2-][SH2+]   activation energy 63.7 kcal/mol, reaction energy 55.4 kcal/mol
  CNC(=O)OC.CS   activation energy 64.6 kcal/mol, reaction energy -9.2 kcal/mol